Calculated barriers (gas phase, electronic energies; relative to separate molecules; closed-shell steps only; from a machine-learned potential, ±0.03 eV)

reaction, barrier (eV)
CN(C)C(=O)OC1CC1>>C=CCOC(=O)N(C)C  2.39
CN(C)C(=O)OC1CC1>>C1=CC1.CN(C)C(=O)O  2.63
CN(C)C(=O)OC1CC1>>C/C=C/OC(=O)N(C)C  3.09
CN(C)C(=O)OC1CC1>>CN(C)C(=O)CCC=O  3.38
CN(C)C(=O)OC1CC1>>CN(C)[C@]1(O)O[C@@H]2C[C@@H]21  3.54
CN(C)C(=O)OC1CC1>>C1CC1.C=NC.O=C=O  3.88
C=C(N)BC.O=C1CCBO1>>C[BH2-]C(=[NH2+])CB1CCC(=O)O1  -0.13